Computed barriers and reaction energies (electronic energies, gas phase; products apart)

reactant: CC(=S)[n:1]1n[cH:2][n:3][n:4]1
product: C/C([S-])=[N:1]\[N+]#[CH:2].[N:3]#[N:4]
bonds: broken N1–N4, C2–N3
barrier: 148 ± 2 kJ/mol
reaction energy: 48 ± 2 kJ/mol

reactant: c1nnn(C([CH3:1])=[S:2])n1
product: c1nnn(C(=[CH2:1])[SH:2])n1
bonds: broken C1–H3; formed S2–H3
barrier: 255 ± 2 kJ/mol
reaction energy: 27 ± 2 kJ/mol

reactant: C([CH2:3][CH2:2][NH2:1])=[C:4]=C1COC1
product: C(=[CH2:3])[CH:4]=C1COC1.[NH:1]=[CH2:2]
bonds: broken N1–H5, C2–C3; formed C4–H5
barrier: 210 ± 3 kJ/mol
reaction energy: 34 ± 3 kJ/mol

reactant: NCC[CH:1]=[C:2]=[C:3]1C[O:4][CH2:5]1
product: NCC[CH:1]1/[C:2](=[C:3]2\C[O:4]2)[CH2:5]1
bonds: broken C3–C5, O4–C5; formed C1–C5, C2–C5, C3–O4
barrier: 373 ± 3 kJ/mol
reaction energy: 49 ± 3 kJ/mol

reactant: C1OCC1=[C:3]=[CH:2]CC[NH2:1]
product: C1OCC1=[CH:3][CH:2]1CC[NH:1]1
bonds: broken N1–H4; formed N1–C2, C3–H4
barrier: 425 ± 3 kJ/mol
reaction energy: -13 ± 3 kJ/mol

reactant: CC(C)[CH:3]([CH:2]=C=[CH2:1])[OH:4]
product: C([CH3:1])#[CH:2].CC(C)[CH:3]=[O:4]
bonds: broken C2–C3, O4–H5; formed C1–H5
barrier: 180 ± 1 kJ/mol
reaction energy: 55 ± 1 kJ/mol

reactant: C[CH:4](C)[CH:3](O)[CH:2]=C=[CH2:1]
product: C([CH3:1])#[CH:2].C[C:4](C)=[CH:3]O
bonds: broken C2–C3, C4–H5; formed C1–H5
barrier: 245 ± 1 kJ/mol
reaction energy: 85 ± 1 kJ/mol

reactant: C=C=[CH:1][CH:2](C(C)C)[OH:3]
product: C=C=[C:1]=[CH:2]C(C)C.[OH2:3]
bonds: broken C1–H4, C2–O3; formed O3–H4
barrier: 294 ± 1 kJ/mol
reaction energy: 82 ± 1 kJ/mol

reactant: C=[C:1]=C[CH:2](O)[CH:3](C)C
product: C=[C:1](/C=[CH:2]/O)[CH:3](C)C
bonds: broken C2–C3; formed C1–C3
barrier: 337 ± 8 kJ/mol
reaction energy: -67 ± 1 kJ/mol

reactant: C=C=C[CH:1]([OH:2])[CH:3](C)C
product: C=C=C[CH:1]=[O:2].C[CH2:3]C
bonds: broken C1–C3, O2–H4; formed C3–H4
barrier: 374 ± 1 kJ/mol
reaction energy: 49 ± 1 kJ/mol